Calculated reactions, lowest barriers found (gas phase, no zero-point energy; reactants and products apart; closed-shell steps only; from a machine-learned potential, ±0.6 kcal/mol)

OC1(O)OC1F
→ F.O=CC(=O)O: activation energy 11.9 kcal/mol   ΔE -19.6 kcal/mol
→ O.O=C1OC1F: activation energy 49.2 kcal/mol   ΔE 13.5 kcal/mol
C=C(CCC)CNC
→ C=C(C)CCC.C=N: activation energy 48.1 kcal/mol   ΔE 13.7 kcal/mol
N/C=C\Cl.O/N=C/CSS
→ N[C@H](CCl)[C@@H](CSS)N=O: activation energy 34.5 kcal/mol   ΔE -3.0 kcal/mol
→ NC(CCl)O/N=C/CSS: activation energy 37.5 kcal/mol   ΔE -18.6 kcal/mol
CN=C=CN=C=O
→ C/N=C1/C=NC1=O: activation energy 39.1 kcal/mol   ΔE 8.1 kcal/mol
→ C=N[C]CN=C=O: activation energy 64.1 kcal/mol   ΔE 16.4 kcal/mol
→ C#CN=C.N=C=O: activation energy 73.5 kcal/mol   ΔE 24.9 kcal/mol
→ O=C/N=C\C1=NC1: activation energy 77.4 kcal/mol   ΔE 24.8 kcal/mol
→ C=[N+]=C=C/N=C\[O-]: activation energy 82.4 kcal/mol   ΔE 31.4 kcal/mol
C[Si](C)(Cl)CCF.F
→ C[Si](C)(F)CCF.Cl: activation energy 28.7 kcal/mol   ΔE -8.6 kcal/mol
→ C.C[Si](F)(Cl)CCF: activation energy 36.2 kcal/mol   ΔE -35.7 kcal/mol
→ CCF.C[Si](C)(F)Cl: activation energy 40.2 kcal/mol   ΔE -36.4 kcal/mol
C#CC[Si](C)(C)Cl.CN(C)C
→ C#CC.CN(C)C[Si](C)(C)Cl: activation energy 80.3 kcal/mol   ΔE 3.8 kcal/mol